Computed barriers and reaction energies (gas phase, electronic energies; reactants and products apart; closed-shell steps only)

FC1=CCC[CH2:3][CH:2]1[BH2:1]>>FC1=CCC[CH:3]=[CH:2]1.[BH3:1]
broken B1-C2, C3-H4; formed B1-H4
ΔE 32 ± 1 kcal/mol, barrier 23 ± 1 kcal/mol

F[C:3]1=[CH:2]CCCC1[BH2:1]>>F[C@:3]12[C@H](CCC[CH2:2]1)[BH:1]2
broken B1-H4; formed B1-C3, C2-H4
ΔE 19 ± 1 kcal/mol, barrier 33 ± 1 kcal/mol

C1=[C:3]([F:4])[CH:2]([BH2:1])CCC1>>C1=[C:3]=[CH:2]CCC1.[BH2:1][F:4]
broken B1-C2, C3-F4; formed B1-F4
ΔE 22 ± 1 kcal/mol, barrier 36 ± 1 kcal/mol

F[C:3]1=CCCC[CH:2]1[BH2:1]>>F[C:3]1=CCCC[CH2:2][BH:1]1
broken B1-H4, C2-C3; formed B1-C3, C2-H4
ΔE -9 ± 1 kcal/mol, barrier 52 ± 1 kcal/mol

---

CC(=O)[C@]1(C)ON[C@@H:1]([OH:2])[N:3]1N>>CC(=O)C(C)(ON[CH:1]=[O:2])[NH:3]N
broken C1-N3, O2-H4; formed N3-H4
ΔE -3 ± 1 kcal/mol, barrier 44 ± 1 kcal/mol

C[C@@]1([C:1](C)=[O:2])ON[C@@H](O)N1[NH2:3]>>C[C@@]12ON[C@@H](O)N1[NH:3][C@:1]2(C)[OH:2]
broken N3-H4; formed C1-N3, O2-H4
ΔE 8 ± 1 kcal/mol, barrier 47 ± 1 kcal/mol

CC(=O)[C@]1(C)O[NH:1][C@@H:2](O)[N:3]1N>>CC(=O)C(C)(O/[N:1]=[CH:2]\O)[NH:3]N
broken N1-H4, C2-N3; formed N3-H4
ΔE 1 ± 1 kcal/mol, barrier 62 ± 1 kcal/mol

C[C@@]1(C([CH3:1])=[O:2])ON[C@@H](O)N1N>>C[C@@]1(C(=[CH2:1])[OH:2])ON[C@@H](O)N1N
broken C1-H3; formed O2-H3
ΔE 11 ± 1 kcal/mol, barrier 71 ± 1 kcal/mol

---

C=N[C:1](F)=[O:2].O[C@@H]1C[C@@]1(Cl)[SH:3]>>C=N[C@@:1](F)([OH:2])[S:3][C@]1(Cl)C[C@H]1O
broken S3-H4; formed C1-S3, O2-H4
ΔE -3 ± 1 kcal/mol, barrier 39 ± 1 kcal/mol

FC(N=[CH2:1])=[O:2].O[C@H]1[C@@](S)(Cl)[CH2:3]1>>O[C@H]1[C@@](S)(Cl)[C@@H:3]1[O:2]/C(F)=N\[CH3:1]
broken C3-H4; formed C1-H4, O2-C3
ΔE 3 ± 1 kcal/mol, barrier 70 ± 1 kcal/mol

---

CCC(Cl)[BH-:1](C)[N:2]1C(C=C=O)=[NH+:3]1>>CCC(Cl)[B:1](C)/[N:2]=C(/C=C=O)[NH2:3]
broken B1-H4, N2-N3; formed H4-N3
ΔE -89 ± 1 kcal/mol, barrier 32 ± 2 kcal/mol

---

C[C:1]1=C=C[CH2:2][CH:3](C)[CH2:4]1>>C[C:1]#CC=[CH2:2].C[CH:3]=[CH2:4]
broken C1-C4, C2-C3
ΔE 15 ± 1 kcal/mol, barrier 46 ± 1 kcal/mol

---

C[NH:2]/C(C#N)=N\C=[CH2:1]>>C/[N:2]=C(C#N)/N=C\[CH3:1]
broken N2-H3; formed C1-H3
ΔE -1 ± 1 kcal/mol, barrier 30 ± 1 kcal/mol

C=C/N=[C:1](/C#N)N[CH3:2]>>C=C[N-][CH:1](C#N)[NH+]=[CH2:2]
broken C2-H3; formed C1-H3
ΔE 56 ± 2 kcal/mol, barrier 85 ± 2 kcal/mol

N#C/C(=N/C=[CH2:1])[NH:2][CH3:3]>>N#CC(/N=C\[CH2:1][CH3:3])=[NH:2]
broken N2-C3; formed C1-C3
ΔE -5 ± 1 kcal/mol, barrier 85 ± 1 kcal/mol

---

CC/[C:1](F)=C1\[CH2:2][N:3]=[CH:4][O:5]1>>CC[C:1]1(F)C(=[O:5])[CH2:2]1.[N:3]#[CH:4]
broken C2-N3, C4-O5; formed C1-C2
ΔE 39 ± 1 kcal/mol, barrier 64 ± 1 kcal/mol

CC/C(F)=C1\CN=[CH:1][O:2]1>>CC/C(F)=C(\C[N+]#[C-:1])[OH:2]
broken C1-O2, C1-H3; formed O2-H3
ΔE 17 ± 1 kcal/mol, barrier 66 ± 1 kcal/mol

C[CH2:1]/[C:2](=C1\CN=CO1)[F:3]>>C[CH:1]=[C:2]=C1CN=CO1.[FH:3]
broken C1-H4, C2-F3; formed F3-H4
ΔE 25 ± 1 kcal/mol, barrier 76 ± 1 kcal/mol

CC/C(F)=[C:1]1\[CH2:2]N=C[O:3]1>>CC/C(F)=[CH:1]/[CH:2]=N\C=[O:3]
broken C1-O3, C2-H4; formed C1-H4
ΔE -1 ± 1 kcal/mol, barrier 84 ± 1 kcal/mol

---

CC/C(=C(/C)C#CN)[CH:1]1[CH2:2][S:3]1>>CC/C(=C(/C)C#CN)[CH2:1][CH:2]=[S:3]
broken C1-S3, C2-H4; formed C1-H4
ΔE 3 ± 1 kcal/mol, barrier 47 ± 1 kcal/mol

CC/C(=C(\C#CN)[CH3:1])[CH:2]1C[S:3]1>>CC/C(C(C#CN)=[CH2:1])=[CH:2]\C[SH:3]
broken C1-H4, C2-S3; formed S3-H4
ΔE 4 ± 1 kcal/mol, barrier 50 ± 1 kcal/mol

CC/[C:1](=C(/C)C#[C:2]N)C1S[CH2:3]1>>CC[C@:1]1(C(C)=C=[CH:2]N)[C@@H]2S[C@@H:3]21
broken C3-H4; formed C1-C3, C2-H4
ΔE 26 ± 1 kcal/mol, barrier 86 ± 1 kcal/mol

---

CCC(N)[NH2:1].O=[CH:2][S:3]CS>>CCC(N)[NH:1][CH:2]=O.SC[SH:3]
broken N1-H4, C2-S3; formed N1-C2, H4-S3
ΔE -8 ± 1 kcal/mol, barrier 28 ± 1 kcal/mol

---

CC(C)C(Cl)[CH2:1][O:2][OH:3]>>CC(C)C(Cl)[CH:1]=[O:2].[OH2:3]
broken C1-H4, O2-O3; formed O3-H4
ΔE -55 ± 1 kcal/mol, barrier 47 ± 2 kcal/mol

CC(C)[CH:1]([Cl:2])[CH2:3]OO>>CC(C)/[CH:1]=[CH:3]/OO.[ClH:2]
broken C1-Cl2, C3-H4; formed Cl2-H4
ΔE 18 ± 1 kcal/mol, barrier 57 ± 1 kcal/mol

C[CH:1](C)[CH:2](COO)[Cl:3]>>C[C:1](C)=[CH:2]COO.[ClH:3]
broken C1-H4, C2-Cl3; formed Cl3-H4
ΔE 17 ± 1 kcal/mol, barrier 58 ± 1 kcal/mol

---

C[SiH2][C@@H:3]([C@H:2]1CCCC1=[CH2:1])[CH3:4]>>C1CC([CH3:1])=[CH:2]C1.C[SiH2][CH:3]=[CH2:4]
broken C2-C3, C4-H5; formed C1-H5
ΔE 20 ± 1 kcal/mol, barrier 58 ± 1 kcal/mol

C[C@H]([C@H]1CCC[C:2]1=[CH2:1])[SiH2:3]C>>C[C@@H]1[C@H]2CCC[C@@:2]2([CH3:1])[Si@@H:3]1C
broken Si3-H4; formed C1-H4, C2-Si3
ΔE -7 ± 1 kcal/mol, barrier 72 ± 1 kcal/mol

C[SiH2][C@@H](C)[C@H]1C(=[CH2:1])[CH2:2][CH2:3][CH2:4]1>>C[SiH2][C@@H](C)[C@@H](C([CH3:1])=[CH2:2])[CH:4]=[CH2:3]
broken C2-C3, C4-H5; formed C1-H5
ΔE 16 ± 1 kcal/mol, barrier 84 ± 2 kcal/mol

---

C1N[C@@H]2[S:3][C@H:4]12.CN(C)[C:1]#[C:2]S>>CN(C)[C:1]1=[C:2](S)[C@@H:4]2CN[C@@H]2[S:3]1
broken S3-C4; formed C1-S3, C2-C4
ΔE -64 ± 1 kcal/mol, barrier 42 ± 1 kcal/mol

C1N[C@@H]2S[C@H:2]12.CN(C)[C:1]#CS>>CN(C)[C@H:1]([C]S)[C@@:2]12CN[C@@H]1S2
broken C2-H3; formed C1-C2, C1-H3
ΔE 5 ± 1 kcal/mol, barrier 56 ± 1 kcal/mol